Addition: 25 computed examples (gas phase, electronic energies; relative to separate molecules; closed-shell steps only)

barrier, reaction energy in kcal/mol
C=C(N)PC=O.C=C1NN2CC12 | C=C1[C@H]2CN2N1[C@](C)(N)PC=O | 42.5 ± 0.9 | -20.2 ± 0.8
CN1CC=NC1.NC=C=C(F)Br | CN1C=N[C@H]([C@@](F)(Br)/C=C/N)C1 | 24.0 ± 0.8 | -57.7 ± 0.8
C/C(P)=C/NN.CC(N)=C=C=S | C=C(P)C(NN)C(S)=C=C(C)N | 32.4 ± 0.8 | -6.4 ± 0.8
C/N=C\C(=O)O.C=C(C)OCC | C=C(COC(O)/C=N\C)OCC | 62.8 ± 0.8 | 14.2 ± 0.8
C=C(BC)CC.FC#CCCBr | CBC(CC)CC(F)=C=CCBr | 17.1 ± 0.9 | -36.4 ± 0.8
C=C(N)C(=N)N.[SiH3]/C=C/C=S | C=C(N)C(=N)NC(C=S)C[SiH3] | 42.4 ± 0.8 | -13.7 ± 0.8
CC=S.Oc1nnon1 | CC(S)Oc1nnon1 | 31.3 ± 0.7 | -16.2 ± 0.6
CS/C(C)=C/S.N=C=CCCN | CSC(C)(C=S)C(=N)CCCN | 13.9 ± 0.8 | -30.1 ± 0.8
CCC(O)N=O.OC(=S)C1C=C1 | CC[C@H](N=O)O[C@H]1C[C@@H]1C(O)=S | 51.9 ± 0.8 | -37.1 ± 0.8
C=CCBr.CC(O)(Cl)CS | CC(O)(Cl)CSCCCBr | 56.4 ± 0.7 | -22.3 ± 0.7
C/C=C/C1C=C1.CNC(=O)P | C/C=C/[C@H]1C[C@@H]1OC(=P)NC | 24.4 ± 0.8 | -25.3 ± 0.8
C=C1NC1C#N.C[C@H]1S[C@]1(F)S | C[C@H]1S[C@]1(F)S[C@]1(C)N[C@H]1C#N | 40.8 ± 0.9 | -37.5 ± 0.8
CN1CC=C1F.N=Nc1nc(=N)o[nH]1 | N=c1[nH]/c(=N\NCN2CC=C2F)[nH]o1 | 52.1 ± 1.0 | -26.7 ± 1.0
C=C=NOP.CC1CNC1=S | C=C(NOP)SC1=NCC1C | 12.0 ± 0.8 | -13.9 ± 0.8
C=C(C)C(S)S.CC1=NC1(N)O | C=C1N(C(C)(C)C(S)S)C1(N)O | 41.4 ± 0.8 | -11.3 ± 0.8
CC#CSCBr.NN1C=C1 | C=C=C(SCBr)C1CN1N | 21.1 ± 0.7 | -61.4 ± 0.7
FC/C=N/C=S.O=CCC1=NC1 | O=C/C=C1/CN1C(CF)NC=S | 20.2 ± 0.8 | -32.5 ± 0.8
NC(N)=C=C=S.OCC(=S)CO | NC(=C=C=S)NSC(CO)CO | 59.4 ± 0.8 | -11.4 ± 0.8
C1=NCNNC1.CN/N=C\CF | CNN[C@H](CF)[C@@H]1CNNC=N1 | 40.3 ± 0.9 | -24.8 ± 0.8
FC/C=N/C=S.O=CCC1=NC1 | O=CCC1=CN1SC/N=C/CF | 37.5 ± 0.8 | 20.9 ± 0.8
C=CCC(N)=O.CC/C(O)=N\O | CCC(=O)N(O)C(C)CC(N)=O | 25.2 ± 0.8 | -33.4 ± 0.8
CON(C)PC.FC1=C(N2OO2)C=CO1 | CON(CC1(F)OCC=C1N1OO1)PC | 60.2 ± 1.1 | -18.5 ± 1.1
C=C=C/C=C/O.CC(N)O[SiH3] | C=C/C=C\[C@H](O)[SiH2]O[C@@H](C)N | 26.1 ± 0.8 | -37.2 ± 0.8
C1CC2(NO2)O1.ClCC1=CCN1 | ClC[C@H]1NC[C@@H]1N1O[C@]12CCO2 | 69.1 ± 0.8 | -27.0 ± 0.8
C/C=C\C=O.C=CP | C[C@@H](C=C=O)[C@H](C)P | 41.8 ± 0.6 | -23.4 ± 0.6